Isomers by computed energy, eV (gas phase, no zero-point energy; best shapes found; machine-learned potential, ±0.03 eV)

C[C@H]1C[C@@H](Cl)CCO1  0.00
CC[C@H]1OCC[C@@H]1Cl  0.26
CC[C@H]1OCC[C@H]1Cl  0.27
C/C=C/C(Cl)CCO  0.70

NC1(N)C=CC(F)ON1  0.00
NC(N)(C/C=C/F)N=O  0.86
NC1(C/C=C/F)NN1O  1.69

NC1CCOCSC1=C=S  0.00
N[C@H]1[C@@H]2COCS[C@]12C=S  0.29
CCOCSC(=C=S)C=N  0.48
NC(C#CS)CCOC=S  0.77
N=CCCOCSC#CS  1.20
N/C=C/COCSC#CS  1.30

BC(C#C)C(=C)OC(=C)ON  0.00
B[C@]1(C#C)C[C@H]1OC(=C)ON  0.19
C#CC1(OC(=C)ON)BCC1  0.25

C[C@H]1CCCC(=N)[C@]1(C)F  0.00
C[C@H]1CCC=C(N)[C@]1(C)F  0.10
C=C(F)/C(N)=C\CCCC  1.37

CCC(F)OC(=S)C=O  0.00
C[C@H]1OCC(=S)O[C@@H]1F  0.05
F[C@H]1O[C@@]2(S)CO[C@@H]1C2  0.09
CC(OCC=S)C(=O)F  0.11
C[C@H]1OC=C(S)O[C@@H]1F  0.26
C=C(S)OC(F)C(C)=O  0.44
C/C(=C\F)OCC(=O)S  0.45
C=CC(F)OC(=S)CO  0.55

C[C@H](C#C[C@@H](N)F)CC(=O)O  0.00
C=C1OC(CC)=C(C(N)F)O1  0.27
C=C(O)OC(=C=CC)C(N)F  1.46

CO/C(=C/C1(S)CS1)C(C)=O  0.00
COC1=CC(S)=CSOC1C  0.33
COC1=C(C)OSCC(=S)C1  0.50
COC1=C(C)OSCC(S)=C1  0.52
C=C(S)/C=C(/OC)C1(C)OS1  1.33
C=C=C(/C=C(/S)CSO)OC  1.62

CC[C@]1(C)CO[C@@H](N)O1  0.00
CCC1(C)COCNO1  1.78
C=NOC(C)(CC)CO  1.82
C=C(CC)COCNO  2.49
C/C=C(/C)COCNO  2.49

C/N=C/[C@H]1C[C@H]1C#N  0.00
CN1C(=N)[C@@H]2[C@H]3[C@@H]2[C@H]31  1.00
CN[C@@H]1[C@@H]2[C@H](C#N)[C@H]12  1.18